Calculated reaction energies (electronic energies, gas phase; reactants and products apart; closed-shell steps only; from a machine-learned potential)

reaction, reaction energy (kJ/mol)
C=C/C=C\C(F)(F)F.O=P(O)(O)O >> CC(/C=C\C(F)(F)F)OP(=O)(O)O  -46 ± 4
C=C/C=C\C(F)(F)F.O=P(O)(O)O >> OP1(O)(O)OCC=CC1C(F)(F)F  47 ± 4
C=C/C=C\C(F)(F)F.O=P(O)(O)O >> C=CCC(OP(=O)(O)O)C(F)(F)F  -58 ± 4
C/C=C/Br >> Br.C#CC  125 ± 2
C/C=C/Br >> C=CCBr  1 ± 1